Calculated reactions, lowest barriers found (electronic energies, gas phase; relative to separate molecules; machine-learned potential, ±4 kJ/mol)

reaction, reaction energy, barrier (kJ/mol)
C=P(C)(C)C.COC(=O)OCC(F)F >> COC(=O)OC(C(F)F)P(C)(C)(C)C  4  95